Calculated start, saddle point and product (gas phase, no zero-point energy; ±3 kJ/mol)

COC1(C)OCC1=N → C=C(OC)C(=N)CO

Reactant (Å):
C 0.922 -1.389 -1.514
O 0.426 -0.093 -1.212
C 0.123 0.107 0.131
C 1.291 -0.057 1.066
O -1.012 -0.694 0.550
C -1.929 0.422 0.475
C -0.751 1.344 0.247
N -0.469 2.569 0.237
H 0.265 -2.159 -1.110
H 0.940 -1.459 -2.596
H 1.934 -1.529 -1.131
H 1.019 0.296 2.058
H 1.571 -1.106 1.142
H 2.136 0.521 0.699
H -2.484 0.561 1.402
H -2.612 0.338 -0.373
H -1.303 3.138 0.374

Transition state (Å), 222 kJ/mol above it:
C 1.349 -1.412 -1.495
O 0.477 -0.283 -1.304
C 0.319 0.185 -0.118
C 0.986 -0.244 1.079
O -1.544 -0.685 0.946
C -1.867 0.646 0.784
C -0.706 1.272 0.021
N -0.479 2.398 -0.513
H 0.969 -2.252 -0.919
H 1.306 -1.625 -2.555
H 2.361 -1.157 -1.196
H -0.050 -0.683 1.468
H 1.783 -0.968 0.976
H 1.232 0.592 1.726
H -2.065 1.195 1.719
H -2.750 0.800 0.144
H -1.252 3.036 -0.320

Product (Å), at -14 kJ/mol:
C 1.985 -0.998 -1.488
O 0.811 -0.214 -1.401
C 0.354 0.040 -0.162
C 0.892 -0.424 0.979
O -2.265 -0.345 1.352
C -1.704 0.924 1.072
C -0.846 0.921 -0.174
N -1.090 1.607 -1.221
H 1.827 -1.987 -1.056
H 2.204 -1.090 -2.546
H 2.817 -0.507 -0.979
H -1.547 -0.982 1.392
H 1.774 -1.042 0.996
H 0.469 -0.139 1.927
H -1.129 1.300 1.925
H -2.541 1.600 0.914
H -1.941 2.150 -1.087

Bond lengths, start to saddle to product (Å; atoms in order): C3–O5 1.45, 2.31, 3.05; C4–H12 1.09, 1.19, 2.54; O5–H12 2.72, 1.58, 0.96


CC1=C(C(=O)Cl)N(CN)CN1 → C=C1NCN(CN)/C1=C(/O)Cl ([1,5] hydrogen shift)

Reactant (Å):
C 2.116 0.367 1.585
C 0.766 0.252 0.973
C 0.238 -0.761 0.222
C 0.934 -1.986 -0.034
O 2.094 -2.215 0.167
Cl -0.107 -3.285 -0.712
N -1.118 -0.453 -0.147
C -1.288 -0.204 -1.573
N -0.569 0.982 -2.030
C -1.462 0.704 0.682
N -0.166 1.231 1.122
H 2.412 -0.586 2.015
H 2.853 0.612 0.823
H 2.130 1.140 2.350
H -0.998 -1.124 -2.081
H -2.350 -0.043 -1.754
H -0.862 1.224 -2.968
H 0.425 0.794 -2.071
H -2.008 1.440 0.095
H -2.053 0.394 1.549
H -0.103 1.875 1.890

Transition state (Å), 145 kJ/mol above it:
C 2.135 0.305 1.443
C 0.826 0.327 0.925
C 0.275 -0.711 0.107
C 0.867 -1.944 0.179
O 2.016 -2.141 0.711
Cl 0.013 -3.337 -0.396
N -1.090 -0.416 -0.213
C -1.289 -0.065 -1.611
N -0.622 1.180 -1.978
C -1.467 0.646 0.719
N -0.192 1.132 1.254
H 2.197 -1.154 1.347
H 2.923 0.257 0.697
H 2.351 0.971 2.269
H -0.962 -0.933 -2.187
H -2.359 0.066 -1.776
H -0.945 1.501 -2.881
H 0.376 1.031 -2.053
H -1.997 1.442 0.199
H -2.081 0.247 1.530
H -0.090 1.954 1.820

Product (Å), at 94 kJ/mol:
C 2.084 0.631 1.226
C 0.787 0.344 1.000
C 0.210 -0.796 0.266
C 0.780 -2.001 0.125
O 1.997 -2.345 0.587
Cl 0.010 -3.288 -0.696
N -1.121 -0.471 -0.131
C -1.211 -0.019 -1.513
N -0.513 1.246 -1.743
C -1.526 0.541 0.848
N -0.298 1.126 1.403
H 2.257 -1.674 1.235
H 2.874 0.069 0.754
H 2.361 1.500 1.802
H -0.845 -0.843 -2.130
H -2.264 0.136 -1.743
H -0.784 1.636 -2.636
H 0.488 1.096 -1.777
H -2.141 1.305 0.378
H -2.084 0.055 1.646
H -0.179 2.106 1.204

Changing bonds at start, saddle and product (Å; atoms numbered as listed): C1–H12 1.09, 1.46, 2.31; O5–H12 2.48, 1.19, 0.97